Computed barriers for different R in [R]CN=C with formonitrile oxide ([3+2] cycloaddition) (gas phase, no zero-point energy; relative to separate molecules; lowest routes found; machine-learned potential)

R = hydroxy: C#[N+][O-].C=NCO → OCN1C=NOC1

barrier, reaction energy (kcal/mol)
R = hydroxy, 10.6 ± 0.5, -41.3 ± 0.5
R = H, 11.7 ± 0.4, -41.4 ± 0.4
R = methoxycarbonyl, 11.7 ± 0.7, -41.8 ± 0.7
R = benzyl, 11.9 ± 0.9, -40.9 ± 0.9
R = acetyl, 12.3 ± 0.6, -40.2 ± 0.6
R = ethynyl, 13.2 ± 0.6, -40.2 ± 0.6
R = methylsulfinyl, 13.6 ± 0.7, -38.8 ± 0.7
R = trifluoromethoxy, 14.2 ± 0.8, -40.3 ± 0.8
R = bromo, 15.1 ± 0.5, -41.4 ± 0.5